Isomers, calculated energies in kcal/mol (gas phase, no zero-point energy; best shapes found; from a machine-learned potential, ±0.5 kcal/mol)

CC(S)C(=N)SN  0.0
CC(S)C(=S)NN  5.9
CC(S)/C(S)=N\N  15.0
C[C@H]1S[C@]1(S)NN  22.1
C[C@H](S)[C@@H](S)N=N  23.0
C/C(S)=C(\S)NN  23.5
C[C@H]1S[C@@]1(S)NN  23.8

C/C=C/C=N/C=C/S  0.0
C/C=C1/[CH-][NH+]=CC1S  17.6
CC=C=C/N=C/CS  18.9
CC=C=CN/C=C/S  21.9
CC=C=CNC1CS1  23.1

O=COC1C=CCCC1  0.0
C[C@H]1CC=C[C@H]1OC=O  3.4
C=C1CCC(OC=O)C1  3.9
C=CCC(C=C)OC=O  23.7
C=CC/C=C\COC=O  24.7
C=CC1C=CCOCO1  41.2

CC/N=C(\C=C\N)CO  0.0
C/C=N/C(=C\CN)CO  9.5
C=N/C(=C\C(C)N)CO  13.0

O=C/C(S)=C/C=S  0.0
O=CC(=S)/C=C\S  1.0
O=C/C(S)=C\C=S  2.9
O=CC(S)=C=CS  18.1
O/C=C(/S)C#CS  25.5
OC1C(S)=C1C=S  40.1
OC1C(=S)/C1=C\S  40.3

C=C(CO)C(=O)OC(F)Cl  0.0
O=C(OC(F)Cl)C1COC1  13.9
OC(OC(F)Cl)=C1COC1  41.2